Loss of acetaldehyde, calculated (gas phase, electronic energies; products apart; closed-shell steps only; machine-learned potential)

(barrier, reaction energy; kJ/mol)
C=COC(O)(CN)NO>>CC=O.NC/C(O)=N\O  168 ± 3  -9 ± 3
CC(O)CC(=O)OO>>C=C(O)OO.CC=O  201 ± 1  +181 ± 1
CC(O)SCO>>CC=O.OCS  210 ± 2  +67 ± 2
COP(=O)(CC(C)O)OC>>C=P(O)(OC)OC.CC=O  211 ± 3  +246 ± 3
CC(O)CC(Cl)=C=O>>C=C(Cl)C=O.CC=O  217 ± 2  +33 ± 2
C=C(C)N(C(=N)C[SiH3])C(C)O>>C=C(C)NC(=N)C[SiH3].CC=O  228 ± 3  +46 ± 3
C=CO/C(=C/C)C(C)(C)S>>CC#CC(C)(C)S.CC=O  231 ± 3  +57 ± 3
CC(ON)P(C#N)CCl>>CC=O.N#CP(N)CCl  238 ± 9  -152 ± 3
CC(O)CC(Cl)=C=O>>CC(Cl)=C=O.CC=O  382 ± 2  +58 ± 2
COP(=O)(CC(C)O)OC>>CC=O.COP(C)(=O)OC  385 ± 3  +67 ± 3
C=C1BC[C@@H]([C@H](C)O)[C@@]1(C)F>>C=C1BCCC1(C)F.CC=O  387 ± 3  +57 ± 3
CC(O)CON=O>>CC=O.CON=O  396 ± 2  +70 ± 2